Computed reactions and their energies (electronic energies, gas phase; products apart; closed-shell steps only; from a machine-learned potential, ±0.4 kcal/mol)

Reactions of C=COC(=C)C(=O)CC

| product | reaction energy (kcal/mol) | kind |
|---|---|---|
| C=C1OC(C)O/C1=C\C | -9.6 |  |
| C=C=C(CC)OCC=O | 21.5 | [3,3] sigmatropic shift |
| C#C.CCC(=O)C(C)=O | 21.1 | loss of acetylene |
| C=COC(=C)/C(O)=C\C | 13.0 | [1,3] hydrogen shift |
| C=C=C(O)CC.C=C=O | 32.5 | loss of ketene |